[1,2] hydrogen shift, calculated (electronic energies, gas phase; closed-shell steps only; machine-learned potential, ±0.6 kcal/mol)

reaction energy in kcal/mol
CN(S)CCCCCF | C[NH+]([S-])CCCCCF | 6.3
N[SiH2]C1=CCN1 | N[SiH2]C1=[NH+][CH-]C1 | 26.0
CCC(NO)C(C)(C)F | CCC([NH2+][O-])C(C)(C)F | 18.5
OC#CNCF | [O-]C=C=[NH+]CF | -0.2
C=NCC1=CBNC1=O | C=[NH+]/C=C1\C=[BH-]NC1=O | 15.0
CN(C)/C=C(\F)C=O | CN(C)[C]C(F)C=O | 36.5
CCOPNC | CCO[P-][NH2+]C | 40.0
OC#CNCF | O[C]/C=N\CF | 18.1
CCC1=C(C)CO[SiH2]1 | CCC1=C(C)C[OH+][SiH-]1 | 57.1
CC[C@@H]1C(N)=NC=N[C@H]1F | CC[C@@H]1C(N)=N[C]N[C@H]1F | 41.4